Lowest calculated barriers found (gas phase, electronic energies; products apart; closed-shell steps only; machine-learned potential)

Reactant: C[C@@H](O)[C@@](C)(O)Br
Product: Br.C=C(O)C(C)O
Barrier: 1.44 ± 0.02 eV
Reaction energy: +1.12 ± 0.02 eV

Reactant: C[C@@H](O)[C@@](C)(O)Br
Product: Br.CC(=O)C(C)O
Barrier: 1.46 ± 0.02 eV
Reaction energy: +0.53 ± 0.02 eV

Reactant: C[C@@H](O)[C@@](C)(O)Br
Product: Br.CC(C)(O)C=O
Barrier: 2.43 ± 0.02 eV
Reaction energy: +0.70 ± 0.02 eV

Reactant: C[C@@H](O)[C@@](C)(O)Br
Product: C=C(Br)C(C)O.O
Barrier: 3.33 ± 0.02 eV
Reaction energy: +1.02 ± 0.02 eV

Reactant: C[C@@H](O)[C@@](C)(O)Br
Product: C=CC(C)(O)Br.O
Barrier: 3.43 ± 0.02 eV
Reaction energy: +0.85 ± 0.02 eV

* * *

Reactant: C/C(=C\Cl)N(C)CC(C)O
Product: C/N=C(/C)CCl.C=C(C)O
Barrier: 2.67 ± 0.03 eV
Reaction energy: +0.49 ± 0.03 eV

Reactant: C/C(=C\Cl)N(C)CC(C)O
Product: CN1C[C@@H](O)C[C@]1(C)CCl
Barrier: 3.33 ± 0.03 eV
Reaction energy: -0.59 ± 0.03 eV

Reactant: C/C(=C\Cl)N(C)CC(C)O
Product: C[C@@H]1CN(C)[C@H](C)[C@@H](Cl)O1
Barrier: 3.33 ± 0.03 eV
Reaction energy: -0.55 ± 0.03 eV

Reactant: C/C(=C\Cl)N(C)CC(C)O
Product: C/C(=C\Cl)N(C)C.CC=O
Barrier: 3.94 ± 0.03 eV
Reaction energy: +0.66 ± 0.03 eV

* * *

Reactant: CC(C)C(=O)C=S
Product: CC(C)C12[CH-][S+]1O2
Barrier: 2.17 ± 0.09 eV
Reaction energy: +1.09 ± 0.02 eV

Reactant: CC(C)C(=O)C=S
Product: C=CC.O=C=CS
Barrier: 2.23 ± 0.02 eV
Reaction energy: +1.26 ± 0.02 eV

Reactant: CC(C)C(=O)C=S
Product: CC(C)C(O)=C=S
Barrier: 2.86 ± 0.09 eV
Reaction energy: +0.71 ± 0.02 eV

Reactant: CC(C)C(=O)C=S
Product: CC(C)=C(O)C=S
Barrier: 3.19 ± 0.02 eV
Reaction energy: -0.11 ± 0.02 eV

* * *

Reactant: OC1=N[C@@H]2C[C@@H]2C1
Product: O=C1C[C@H]2C[C@H]2N1
Barrier: 1.77 ± 0.02 eV
Reaction energy: -0.48 ± 0.02 eV

Reactant: OC1=N[C@@H]2C[C@@H]2C1
Product: O[C@]12C[C@H](C=N1)C2
Barrier: 2.43 ± 0.02 eV
Reaction energy: +0.93 ± 0.02 eV

Reactant: OC1=N[C@@H]2C[C@@H]2C1
Product: OC1=CCCC=N1
Barrier: 2.58 ± 0.02 eV
Reaction energy: -0.13 ± 0.02 eV

Reactant: OC1=N[C@@H]2C[C@@H]2C1
Product: OC1C=CCC=N1
Barrier: 2.61 ± 0.02 eV
Reaction energy: +0.10 ± 0.02 eV

Reactant: OC1=N[C@@H]2C[C@@H]2C1
Product: OC1CC=CC=N1
Barrier: 2.84 ± 0.03 eV
Reaction energy: -0.01 ± 0.02 eV

Reactant: OC1=N[C@@H]2C[C@@H]2C1
Product: CC1C=NC(=O)C1
Barrier: 3.25 ± 0.09 eV
Reaction energy: -0.65 ± 0.02 eV

Reactant: OC1=N[C@@H]2C[C@@H]2C1
Product: C[C@H]1C[C@H]1N=C=O
Barrier: 3.55 ± 0.02 eV
Reaction energy: +0.01 ± 0.02 eV

* * *

Reactant: C=C=C1[C@@H](Br)[C@]1([SiH3])CC
Product: CC#CC(Br)/C([SiH3])=C\C
Barrier: 1.78 ± 0.03 eV
Reaction energy: -0.77 ± 0.03 eV

Reactant: C=C=C1[C@@H](Br)[C@]1([SiH3])CC
Product: CC#CC(Br)C(=[SiH2])CC
Barrier: 1.89 ± 0.03 eV
Reaction energy: +0.05 ± 0.03 eV

Reactant: C=C=C1[C@@H](Br)[C@]1([SiH3])CC
Product: C=C[C@@]12[SiH2][C@]1(CC)[C@@H]2Br
Barrier: 2.13 ± 0.03 eV
Reaction energy: -0.62 ± 0.03 eV

Reactant: C=C=C1[C@@H](Br)[C@]1([SiH3])CC
Product: C=C=CC(Br)C(=[SiH2])CC
Barrier: 2.36 ± 0.03 eV
Reaction energy: +0.18 ± 0.03 eV

Reactant: C=C=C1[C@@H](Br)[C@]1([SiH3])CC
Product: CC[C@]12[SiH2]CC=C1[C@H]2Br
Barrier: 2.48 ± 0.03 eV
Reaction energy: -0.75 ± 0.03 eV

* * *

Reactant: N=C(CC=C=O)CCO
Product: N=C1CCOC(=O)CC1
Barrier: 1.98 ± 0.03 eV
Reaction energy: -1.24 ± 0.03 eV

Reactant: N=C(CC=C=O)CCO
Product: O=C1CCC(CCO)=N1
Barrier: 2.60 ± 0.03 eV
Reaction energy: -1.36 ± 0.03 eV

Reactant: N=C(CC=C=O)CCO
Product: N=C1CCC(=O)C1CO
Barrier: 2.77 ± 0.03 eV
Reaction energy: -0.99 ± 0.03 eV

Reactant: N=C(CC=C=O)CCO
Product: N=C1CC=C(O)C1CO
Barrier: 3.32 ± 0.03 eV
Reaction energy: -0.63 ± 0.03 eV

Reactant: N=C(CC=C=O)CCO
Product: C=O.CC(=N)CC=C=O
Barrier: 4.03 ± 0.03 eV
Reaction energy: +0.77 ± 0.03 eV

Reactant: N=C(CC=C=O)CCO
Product: N=C(CC#CO)CCO
Barrier: 4.10 ± 0.03 eV
Reaction energy: +1.36 ± 0.03 eV

* * *

Reactant: C=C(CC)C(S)C#N
Product: CC[C@@]1(C)S[C@@H]1C#N
Barrier: 2.18 ± 0.02 eV
Reaction energy: -0.32 ± 0.02 eV

Reactant: C=C(CC)C(S)C#N
Product: C=C(CC)C1(S)C=N1
Barrier: 3.22 ± 0.03 eV
Reaction energy: +1.68 ± 0.02 eV

Reactant: C=C(CC)C(S)C#N
Product: C=C(C=S)CC.[C-]#[NH+]
Barrier: 3.24 ± 0.02 eV
Reaction energy: +1.55 ± 0.02 eV

Reactant: C=C(CC)C(S)C#N
Product: C#CCC.N=C=CS
Barrier: 3.61 ± 0.02 eV
Reaction energy: +2.64 ± 0.02 eV

* * *

Reactant: C[C@@H]1[C@@H](N)[C@@H]1OCOCF
Product: CC(C=N)COCOCF
Barrier: 2.34 ± 0.03 eV
Reaction energy: -0.58 ± 0.03 eV

Reactant: C[C@@H]1[C@@H](N)[C@@H]1OCOCF
Product: CCC(C=N)OCOCF
Barrier: 3.73 ± 0.03 eV
Reaction energy: -0.56 ± 0.03 eV